Easiest computed reactions found for CP(C)CC=C=O, by partner (electronic energies, gas phase; relative to separate molecules)

barrier and reaction energy in kJ/mol
hydrazine → CP(C)C/C=C(\[O-])[NH2+]N   -6 ± 3   -14 ± 3
hydrogen chloride → CP(C)CCC(=O)Cl   75 ± 2   -122 ± 2
phenol → CP(C)C/C=C(\O)C1C=CC=CC1=O   81 ± 4   -16 ± 4
silane → CP(C)CC([SiH3])C=O   112 ± 2   -125 ± 2
vinyl alcohol → CP(C)C[C@@H]1C[C@@H](O)C1=O   123 ± 3   -94 ± 3
N,N-dimethylvinylamine → CC(C(=O)/C=C/P(C)C)N(C)C   166 ± 4   -112 ± 4
phosphine → CP(C)CC(P)C=O   181 ± 9   -101 ± 2